Computed reactions, easiest found (electronic energies, gas phase; products apart; closed-shell steps only)

CC[C@@H]1C[C@H](N)[Si@H]1N

| product | reaction energy (kJ/mol) | barrier (kJ/mol) |
|---|---|---|
| CCCCC(N)[SiH]=N | +116 ± 2 | 307 ± 2 |
| CC[C@H](C)[Si@H](N)C=N | -8 ± 2 | 381 ± 3 |

CC(Cl)C(=N)BN

| product | reaction energy (kJ/mol) | barrier (kJ/mol) |
|---|---|---|
| CC1[NH+]=C1[BH-](N)Cl | +159 ± 2 | 234 ± 2 |
| CC(BN)=C=N.Cl | +75 ± 2 | 295 ± 2 |
| CCCl.N#CBN | -6 ± 2 | 408 ± 2 |

C=C=C(CCl)C1CC1

| product | reaction energy (kJ/mol) | barrier (kJ/mol) |
|---|---|---|
| C#CC(=C)C1CC1.Cl | +76 ± 2 | 211 ± 3 |
| C=C1CCC=C1CCl | -166 ± 2 | 230 ± 9 |
| C=C=C(CCl)CC=C | -24 ± 2 | 265 ± 9 |
| C=C=C(CCl)C(=C)C | -44 ± 2 | 301 ± 9 |
| C1=CC1.CC#CCCl | +220 ± 2 | 308 ± 2 |
| C#C/C(=C/CC)CCl | -25 ± 2 | 318 ± 2 |